Lowest calculated barriers found (electronic energies, gas phase; relative to separate molecules; products apart, ions in contact)

{"reactant": "C=CC1(C#CN)COC1", "reactions_kcal_mol": [{"product": "CC1C(=C=N)C12COC2", "reaction_energy": 2.0, "barrier": 48.7, "error": 0.6}, {"product": "C=CC1(CC#CN)CO1", "reaction_energy": -4.4, "barrier": 73.2, "error": 0.7}, {"product": "C=CC12COC(N)=C1C2", "reaction_energy": -10.3, "barrier": 84.2, "error": 0.6}]}

---

{"reactant": "N#CSSCO", "reactions_kcal_mol": [{"product": "N=C=S.OC=S", "reaction_energy": 3.0, "barrier": 38.6, "error": 0.4}, {"product": "C=O.N#CSS", "reaction_energy": 20.9, "barrier": 51.7, "error": 0.5, "type": "loss of formaldehyde"}]}

---

{"reactant": "C=C(C=C=O)[PH]#[N+][O-]", "reactions_kcal_mol": [{"product": "O=C1C=C([PH]#[N+][O-])C1", "reaction_energy": 2.9, "barrier": 29.6, "error": 2.1, "type": "ring closure (ring of 4)"}, {"product": "C=C1P=NOC1C=O", "reaction_energy": -22.9, "barrier": 37.2, "error": 2.1}, {"product": "C=C(C=C=O)/P=[NH+]/[O-]", "reaction_energy": -9.4, "barrier": 39.2, "error": 2.1, "type": "[1,2] hydrogen shift"}, {"product": "C=C(/C=C/[O-])P=[N+]=O", "reaction_energy": 11.9, "barrier": 40.2, "error": 2.1, "type": "[1,4] hydrogen shift"}]}

---

{"reactant": "CC[C@@H](OC)[C@@H](O)[SiH2]C", "reactions_kcal_mol": [{"product": "CC/C=C/O.CO[SiH2]C", "reaction_energy": -11.9, "barrier": 39.3, "error": 0.6}, {"product": "CC[C@H](C[Si@@H](C)O)OC", "reaction_energy": -48.5, "barrier": 61.2, "error": 0.6}, {"product": "CCC(/C=[SiH]\\C)OC.O", "reaction_energy": 27.4, "barrier": 77.2, "error": 0.6, "type": "loss of water"}, {"product": "CCCOC.C[SiH2]C=O", "reaction_energy": 21.3, "barrier": 102.2, "error": 0.6}]}

---

{"reactant": "C=N[C@@H](OCC)[C@@H](O)Br", "reactions_kcal_mol": [{"product": "C=[NH+]C(C=O)OCC.[Br-]", "reaction_energy": 27.2, "barrier": 27.6, "error": 0.7, "type": "loss of bromide"}, {"product": "Br.C=NC(C=O)OCC", "reaction_energy": 16.7, "barrier": 38.0, "error": 0.7, "type": "loss of hydrogen bromide"}, {"product": "Br.C=N/C(=C\\O)OCC", "reaction_energy": 15.9, "barrier": 40.6, "error": 0.7, "type": "loss of hydrogen bromide"}, {"product": "CCO/C=N\\C.O=CBr", "reaction_energy": 7.5, "barrier": 48.2, "error": 0.6}, {"product": "CCO/C=N/C.O=CBr", "reaction_energy": 3.4, "barrier": 51.7, "error": 0.7}, {"product": "C/N=C\\C(O)Br.CC=O", "reaction_energy": 14.3, "barrier": 58.6, "error": 0.6, "type": "loss of acetaldehyde"}]}

---

{"reactant": "CN1SC1OC#N", "reactions_kcal_mol": [{"product": "C/[N+]([S-])=C/OC#N", "reaction_energy": 1.2, "barrier": 32.2, "error": 0.5, "type": "ring opening"}, {"product": "C/N=C\\SN=C=O", "reaction_energy": -35.4, "barrier": 34.6, "error": 0.5}, {"product": "C/N=C(\\S)OC#N", "reaction_energy": -23.3, "barrier": 42.9, "error": 2.1}, {"product": "C/N=C(/S)OC#N", "reaction_energy": -20.5, "barrier": 45.8, "error": 2.1}]}

---

{"reactant": "C=CCC(O)SC(=N)SC", "reactions_kcal_mol": [{"product": "C=CCC=O.CSC(N)=S", "reaction_energy": 5.5, "barrier": 32.5, "error": 0.7}, {"product": "C=CC.CSC(=N)SC=O", "reaction_energy": 13.4, "barrier": 47.0, "error": 0.7, "type": "loss of propene"}, {"product": "C=CCC=O.CSC(=N)S", "reaction_energy": 17.4, "barrier": 47.5, "error": 0.7}, {"product": "C=CCC(O)SC(=S)NC", "reaction_energy": -7.5, "barrier": 67.7, "error": 0.7, "type": "[1,3] shift of a group"}, {"product": "C=CCC(O)SC#N.CS", "reaction_energy": 16.7, "barrier": 67.8, "error": 0.7, "type": "loss of methanethiol"}, {"product": "CSC(=N)S[C@@H]1C[C@@H](C)O1", "reaction_energy": 6.8, "barrier": 69.6, "error": 0.7}, {"product": "C=CCC(=N)SC.OC=S", "reaction_energy": 12.6, "barrier": 72.1, "error": 2.1}]}

---

{"reactant": "C=C(P)/N=N\\Cl.COC1=CN1O", "reactions_kcal_mol": [{"product": "CO[C@@]1(/C=N/O)C[C@]1(P)[N+]#N.[Cl-]", "reaction_energy": -58.8, "barrier": 21.2, "error": 0.9}]}